[1,3] shift of a group, calculated (electronic energies, gas phase; closed-shell steps only)

reaction energy, barrier in kcal/mol
CC(=O)SC(=O)F>>CC(=O)OC(F)=S  12 ± 1  24 ± 1
C=C(NO)N1CC1>>ONC1=NCCC1  -42 ± 1  50 ± 2
CC1COC=C(N)O1>>C[C@H]1CO[C@H]1C(N)=O  -14 ± 1  52 ± 2
CC(F)C#CF>>CC=C=C(F)F  -15 ± 1  56 ± 1
C=C(N[SiH2]C)OC>>CCC(=O)N[SiH2]C  -34 ± 1  60 ± 2
COC(C#CCF)OC>>COC=C=C(CF)OC  0 ± 1  60 ± 1
FCC(F)=C=CCBr>>FCC#CC(F)CBr  1 ± 1  65 ± 1
CCCC(C)N[N+](=O)[O-]>>CCCC(C)O[N+](=N)[O-]  12 ± 1  68 ± 1
C=C[SiH2]Cl>>[SiH2]=CCCl  56 ± 1  77 ± 1
CCCC(C)P(=O)(OC)OC>>CCCC=P(OC)(OC)OC  57 ± 1  105 ± 1